Easiest reactions found, calculated (gas phase, no zero-point energy; relative to separate molecules; from a machine-learned potential, ±0.7 kcal/mol)

From C=CNP.CCN1NP1

| product | barrier (kcal/mol) | reaction energy (kcal/mol) | kind |
|---|---|---|---|
| CCN1NP1CCNP | 33 | -24 | addition |
| CCN1PN1CCNP | 76 | -14 | addition |